Computed reactions and their energies (electronic energies, gas phase; products apart; from a machine-learned potential, ±2 kJ/mol)

Reactant: [C-]#[N+]C/C(=C/Cl)PC
Product: CP1C=NC/C1=C/Cl
Reaction energy: -93 kJ/mol

Reactant: [C-]#[N+]C/C(=C/Cl)PC
Product: CP=C=CCl.[CH]N=C
Reaction energy: 273 kJ/mol

Reactant: [C-]#[N+]C/C(=C/Cl)PC
Product: CPC#CCl.[CH]N=C
Reaction energy: 301 kJ/mol

Reactant: [C-]#[N+]C/C(=C/Cl)PC
Product: [C-]#[N+]C/C=C(/Cl)PC
Reaction energy: 1 kJ/mol

Reactant: C=C(O)C1(F)CCN1SC
Product: CS/N=C/C/C(F)=C(\C)O
Reaction energy: -33 kJ/mol

Reactant: NC(S)C=C=C[SiH3]
Product: [NH3+]C([S-])C=C=C[SiH3]
Reaction energy: 90 kJ/mol

Reactant: NC(S)C=C=C[SiH3]
Product: N=CC=C=C[SiH3].S
Reaction energy: 59 kJ/mol

Reactant: NC(S)C=C=C[SiH3]
Product: N[C@@H]1S[C@@H]1/C=C\[SiH3]
Reaction energy: -52 kJ/mol

Reactant: NC(S)C=C=C[SiH3]
Product: C#CC[SiH3].NC=S
Reaction energy: 41 kJ/mol

Reactant: NC(S)C=C=C[SiH3]
Product: N/C=C/C#C[SiH3].S
Reaction energy: 32 kJ/mol

Reactant: NC(S)C=C=C[SiH3]
Product: N[C@@H]1S[C@@H]1/C=C/[SiH3]
Reaction energy: -59 kJ/mol

Reactant: NC(S)C=C=C[SiH3]
Product: C#CC[SiH3].N=CS
Reaction energy: 88 kJ/mol

Reactant: NC(S)C=C=C[SiH3]
Product: N[C@@H]1/C(=C/[SiH3])[C@H]1S
Reaction energy: 38 kJ/mol

Reactant: NC(S)C=C=C[SiH3]
Product: C=C=C[SiH3].NC=S
Reaction energy: 30 kJ/mol